Calculated reaction path (electronic energies, gas phase; machine-learned potential, ±2 kJ/mol)

CCN(N)C1=CC1 → C=C.NN=C1CC1 (loss of ethylene)

Start (Å)
C -1.124 0.918 -1.661
C -0.307 -0.341 -1.455
N 0.641 -0.196 -0.355
N 1.659 -1.191 -0.399
C 0.111 0.053 0.877
C -0.836 0.475 1.662
C 0.486 0.111 2.316
H -1.750 1.136 -0.800
H -0.469 1.770 -1.833
H -1.771 0.795 -2.528
H 0.290 -0.559 -2.336
H -0.966 -1.200 -1.277
H 2.502 -0.776 -0.024
H 1.408 -1.963 0.210
H -1.795 0.924 1.821
H 0.565 -0.813 2.883
H 1.151 0.900 2.663

Saddle point (Å), 213 kJ/mol above the start
C -0.766 1.219 -1.306
C -0.299 -0.049 -1.717
N 0.039 -1.292 -0.147
N 1.390 -1.702 -0.291
C -0.176 -0.531 0.894
C -0.976 0.480 1.304
C 0.452 0.421 1.860
H -0.926 1.095 -0.012
H -0.055 2.036 -1.344
H -1.773 1.494 -1.601
H 0.736 -0.186 -1.981
H -0.991 -0.740 -2.173
H 1.930 -1.409 0.519
H 1.392 -2.712 -0.332
H -1.958 0.675 1.696
H 0.632 0.053 2.864
H 1.142 1.194 1.530

Product (Å), -6 kJ/mol from the start
C -0.253 1.883 -1.865
C -0.059 0.571 -1.994
N -0.116 -1.867 0.245
N 1.219 -2.161 -0.043
C -0.300 -0.815 0.918
C -1.269 0.128 1.440
C 0.262 0.358 1.592
H -1.787 0.764 0.734
H 0.528 2.535 -1.497
H -1.195 2.343 -2.128
H 0.877 0.099 -1.728
H -0.839 -0.082 -2.359
H 1.851 -1.812 0.671
H 1.306 -3.162 -0.129
H -1.817 -0.122 2.337
H 0.675 0.248 2.586
H 0.707 1.133 0.983

Changing bonds at start, saddle and product (Å; atoms numbered as listed): C1-H8 1.09, 1.31, 3.22; C2-N3 1.46, 2.03, 3.31; C6-H8 2.71, 1.45, 1.08


CC(=O)NC(Cl)CC[O-] → C=CNC(C)=O.C=O.[Cl-]

Start (Å)
O 1.810 -2.029 -2.472
C 1.528 -1.056 -1.608
C 1.066 -1.619 -0.232
C 0.637 -0.628 0.833
Cl 2.099 0.259 1.521
N -0.291 0.312 0.307
C -1.217 0.954 1.057
C -2.052 1.963 0.304
O -1.373 0.759 2.252
H 0.695 -0.365 -1.968
H 2.367 -0.348 -1.390
H 1.872 -2.241 0.156
H 0.210 -2.271 -0.429
H 0.205 -1.079 1.719
H -0.203 0.500 -0.680
H -2.018 1.816 -0.774
H -1.673 2.958 0.533
H -3.079 1.901 0.654

Saddle point (Å), 59 kJ/mol above the start
O 2.014 -1.882 -2.476
C 1.893 -1.015 -1.542
C 0.947 -1.665 -0.170
C 0.459 -0.682 0.739
Cl 2.068 0.985 0.988
N -0.611 0.076 0.300
C -1.348 0.882 1.130
C -2.170 1.936 0.429
O -1.357 0.754 2.337
H 1.279 -0.102 -1.750
H 2.784 -0.702 -0.973
H 1.589 -2.412 0.281
H 0.154 -2.093 -0.772
H 0.540 -0.736 1.809
H -0.606 0.287 -0.685
H -2.197 1.805 -0.651
H -1.723 2.903 0.654
H -3.180 1.923 0.828

Product (Å), -159 kJ/mol from the start
O 3.047 -1.369 -3.866
C 2.203 -0.743 -3.263
C 0.264 -2.097 0.267
C -0.201 -1.280 1.218
Cl -0.042 1.262 -1.845
N -0.547 0.041 0.984
C -1.055 0.838 1.957
C -1.352 2.249 1.514
O -1.259 0.462 3.108
H 1.224 -0.498 -3.694
H 2.359 -0.370 -2.243
H 0.524 -3.114 0.512
H 0.380 -1.752 -0.751
H -0.335 -1.592 2.244
H -0.395 0.435 0.041
H -1.156 2.398 0.453
H -0.733 2.927 2.100
H -2.394 2.467 1.744

Changing bonds at start, saddle and product (Å; atoms numbered as listed): C2-C3 1.56, 1.79, 4.25; C4-Cl5 1.84, 2.33, 3.98


C#CC(O)(C=C)CN → C=C=C(O)C=C.C=N

Start (Å)
C -2.473 0.029 -0.948
C -1.357 0.078 -0.495
C 0.008 0.135 0.057
O 0.608 1.389 -0.235
C -0.037 -0.147 1.539
C 0.617 0.570 2.449
C 0.905 -0.909 -0.641
N 0.999 -0.785 -2.078
H -3.459 -0.003 -1.338
H -0.004 2.080 0.033
H -0.628 -1.007 1.830
H 0.571 0.309 3.495
H 1.214 1.423 2.162
H 0.541 -1.905 -0.386
H 1.897 -0.793 -0.206
H 1.297 0.153 -2.312
H 0.087 -0.913 -2.499

Saddle point (Å), 202 kJ/mol above the start
C -1.826 -0.168 -1.579
C -1.327 0.326 -0.528
C -0.268 0.570 0.303
O 0.447 1.746 0.110
C -0.169 -0.067 1.613
C 0.725 0.267 2.552
C 0.977 -0.887 -0.872
N 0.536 -1.045 -2.110
H -2.779 -0.176 -2.073
H 0.396 2.261 0.922
H -0.870 -0.872 1.792
H 0.750 -0.250 3.499
H 1.455 1.050 2.394
H 0.780 -1.686 -0.169
H 1.784 -0.203 -0.644
H 0.874 -0.298 -2.710
H -0.700 -0.866 -2.074

Product (Å), 72 kJ/mol from the start
C -1.900 -0.229 -1.500
C -1.232 0.331 -0.529
C -0.476 0.802 0.444
O 0.285 1.930 0.234
C -0.379 0.121 1.730
C 0.488 0.444 2.696
C 1.476 -1.223 -1.214
N 1.167 -1.408 -2.434
H -2.950 -0.018 -1.660
H 0.372 2.389 1.074
H -1.073 -0.697 1.870
H 0.500 -0.101 3.628
H 1.216 1.235 2.583
H 1.180 -1.968 -0.482
H 2.017 -0.354 -0.842
H 1.500 -0.630 -3.000
H -1.406 -0.921 -2.173

Bond lengths, start to saddle to product (Å; atoms in order): C3-C7 1.54, 2.25, 3.26; N8-H17 1.01, 1.25, 2.63; C1-H17 3.14, 1.41, 1.08